Partners for CN: lowest computed barriers found (electronic energies, gas phase; relative to separate molecules; products apart, ions in contact; closed-shell steps only; machine-learned potential)

| partner | products | barrier (kcal/mol) | reaction energy (kcal/mol) |
|---|---|---|---|
| formaldehyde oxide | CNCOO | -5.9 ± 0.3 | -51.9 ± 0.4 |
| boron trifluoride | C[NH2+][B-](F)(F)F | 0.8 ± 0.4 | -27.8 ± 0.4 |
| performic acid | C[NH2+][O-].O=CO | 13.3 ± 0.4 | -8.6 ± 0.4 |
| ozone | C=[NH2+].[O-]OO | 15.3 ± 2.0 | +6.9 ± 2.0 |
| formonitrile oxide | CN/C=N\O | 16.2 ± 0.4 | -33.5 ± 0.3 |
| borane | BCN.[H][H] | 16.8 ± 0.2 | +4.6 ± 0.2 |
| nitrone | CNCN(C)O | 21.6 ± 0.5 | -17.0 ± 0.4 |
| methylborane | CBCN.[H][H] | 22.8 ± 0.3 | +2.6 ± 0.3 |
| methylenetrimethylphosphorane | CNP(C)(C)(C)C | 23.4 ± 0.5 | -9.0 ± 0.5 |
| methyl azide | C/N=N/[N-][NH2+]C | 24.3 ± 0.4 | +22.8 ± 0.4 |
| hydrazoic acid | C[NH2+][N-]N=N | 24.4 ± 0.4 | +23.8 ± 0.3 |
| phosphoric acid | CNP(O)(O)(O)O | 24.9 ± 0.5 | +3.6 ± 0.5 |
| formic acid | CNC(O)O | 33.1 ± 0.3 | -2.5 ± 0.3 |
| 2-methoxybutadiene | CNC/C=C(\C)OC | 33.9 ± 0.6 | -15.1 ± 0.6 |
| hydrogen peroxide | C[NH2+][O-].O | 36.0 ± 0.3 | -11.9 ± 0.3 |
| methyl hydroperoxide | CO.C[NH2+][O-] | 39.0 ± 0.3 | -4.7 ± 0.3 |
| silane | CN[SiH3].[H][H] | 40.5 ± 0.2 | -6.2 ± 0.2 |
| cyclopentadiene | CNC1C=CCC1 | 40.5 ± 0.5 | -14.0 ± 0.5 |
| hydroxyborane | NCBO.[H][H] | 41.6 ± 0.3 | +3.3 ± 0.3 |
| hydrogen bromide | Br.C=N.[H][H] | 42.0 ± 0.3 | +33.2 ± 0.2 |
| hydrogen chloride | C=N.Cl.[H][H] | 48.0 ± 0.3 | +33.2 ± 0.2 |
| 1-methoxybutadiene | CNCC/C=C\OC | 51.2 ± 0.6 | -14.3 ± 0.6 |
| phosphine | CNP.[H][H] | 59.5 ± 0.2 | +8.1 ± 0.2 |
| ammonia | C=N.N.[H][H] | 74.1 ± 0.2 | +33.2 ± 0.2 |
| ethanol | CCNC.O | 78.2 ± 0.4 | -6.7 ± 0.3 |
| hydrazine | CNN.N | 85.4 ± 2.0 | -5.9 ± 0.3 |
| dimethylamine | CN(C)C.N | 86.4 ± 0.4 | -7.0 ± 0.3 |
| trimethylamine | CCN.CNC | 101.8 ± 2.1 | -5.3 ± 0.4 |